Calculated barriers (gas phase, electronic energies; from a machine-learned potential)

Reactions of C/C=C(/C)C(C=S)OC

| product | barrier (kJ/mol) |
|---|---|
| C=O.CC/C(C)=C/C=S | 193 ± 3 |

---

Reactions of C=NC1CCSC1=C

| product | barrier (kJ/mol) |
|---|---|
| C1C[C@H]2N3CC[C@]23S1 | 222 ± 2 |
| C=CC(N=C)C(C)=S | 334 ± 2 |

---

Reactions of C=C(C(C)=C=S)C(C)(O)S

| product | barrier (kJ/mol) |
|---|---|
| C=C(C(C)=S)C(C)=C=S.O | 173 ± 3 |
| C=C(C(C)=O)C(C)=C=S.S | 192 ± 3 |
| C=C1[C@H](C)C(=S)O[C@@]1(C)S | 212 ± 3 |
| C=C(O)C(=C)C(C)=C=S.S | 233 ± 3 |
| C=CC(C)=C=S.CC(O)=S | 259 ± 9 |

---

Reactions of CC(=O)C#C/C=C\N

| product | barrier (kJ/mol) |
|---|---|
| CC(=O)C=C=CC=N | 182 ± 2 |
| CC(O)=C=C=CC=N | 196 ± 3 |

---

Reactions of CC(=C=N)[C@](O)(Br)[C@H]1NO1

| product | barrier (kJ/mol) |
|---|---|
| Br.CC(=C=N)C(=O)C1NO1 | 89 ± 3 |
| CC(=C=N)C(O)(Br)C(N)=O | 174 ± 9 |

---

Reactions of C=NC#CCPN

| product | barrier (kJ/mol) |
|---|---|
| C=C=C(N=C)PN | 140 ± 2 |
| C=N/C=C1\CP1N | 194 ± 2 |
| CN=C=C1CP1N | 194 ± 2 |

---

Reactions of CCC1(Cl)N(C)N1C

| product | barrier (kJ/mol) |
|---|---|
| CC/C(=N/C)N(C)Cl | 182 ± 9 |
| CC/C(Cl)=[N+](/C)[N-]C | 190 ± 2 |
| C=NC(Cl)(CC)NC | 190 ± 9 |
| CC=C1N(C)N1C.Cl | 194 ± 2 |

---

Reactions of CC1=C(C=O)S1

| product | barrier (kJ/mol) |
|---|---|
| CC(=S)C=C=O | 117 ± 2 |
| CC(=C=S)C=O | 133 ± 9 |
| CC1=C([S-])C=[O+]1 | 166 ± 2 |
| C=C1[SH+]/C1=C\[O-] | 249 ± 2 |
| CC(=S)C#CO | 256 ± 2 |